Lowest calculated barriers found (electronic energies, gas phase; products apart)

**C=C[C@@]12C[C@]1(O)O[C@@]2(C)S**
  C=C/C(CC(=O)O)=C(/C)S   barrier 21.0 ± 0.7 kcal/mol; ΔE -49.0 ± 0.7 kcal/mol
  C/C=C1\CC(=O)OC1(C)S   barrier 21.1 ± 0.7 kcal/mol; ΔE -56.7 ± 0.7 kcal/mol
  C/C=C1/CC(=O)OC1(C)S   barrier 29.8 ± 0.7 kcal/mol; ΔE -54.9 ± 0.7 kcal/mol
  C=CC1(C(C)=S)CC1(O)O   barrier 32.1 ± 0.7 kcal/mol; ΔE -12.6 ± 0.7 kcal/mol
  C=CC1=C(C)OC(=O)C1.S   barrier 33.0 ± 0.7 kcal/mol; ΔE -41.1 ± 0.7 kcal/mol
  C/C=C1/CC1(O)OC(C)=S   barrier 38.5 ± 0.7 kcal/mol; ΔE -7.0 ± 0.7 kcal/mol
  C=C[C@@]1([C@@](C)(O)S)CC1=O   barrier 49.7 ± 0.7 kcal/mol; ΔE -5.1 ± 0.7 kcal/mol

**C=C1C2=C=CC(CO2)C1(C)C**
  C=C1C#CC=CC1(C)C.C=O   barrier 37.4 ± 0.7 kcal/mol; ΔE 14.0 ± 0.5 kcal/mol
  C=C1C#CCC(C=O)C1(C)C   barrier 51.8 ± 0.5 kcal/mol; ΔE -18.4 ± 0.5 kcal/mol
  C[C@@]12C[C@]1(C)C1=C=C[C@H]2CO1   barrier 79.7 ± 2.1 kcal/mol; ΔE 3.5 ± 0.4 kcal/mol

**CNC1(S)CC1**
  C[NH2+]C1([S-])CC1   barrier 33.8 ± 0.4 kcal/mol; ΔE 22.6 ± 0.4 kcal/mol
  CN=C1CC1.S   barrier 51.6 ± 0.4 kcal/mol; ΔE 28.2 ± 0.4 kcal/mol
  CCC(=S)NC   barrier 57.2 ± 0.4 kcal/mol; ΔE -28.8 ± 0.4 kcal/mol